[R]CC(N)=O with hydrogen cyanide (addition): calculated barriers against R (gas phase, no zero-point energy; relative to separate molecules; lowest routes found; machine-learned potential, ±0.6 kcal/mol)

R = difluoromethyl: C#N.NC(=O)CC(F)F → N=COC(=N)CC(F)F

barrier relative to R = H, reaction energy (kcal/mol)
- H  0.0  +6.7
- oxiranyl  +1.7  +9.2
- difluoromethyl  +1.6  +9.0
- propargyl  +0.8  +8.2
- allyl  +1.2  +8.1
- carboxy  +1.9  +9.4
- phenoxy  +5.3  +8.6
- trifluoromethoxy  +6.3  +9.0
- propynyl  +0.9  +7.8
- acetamido  +2.9  +8.2
(R = H: 28.1 kcal/mol)